Calculated reactions, lowest barriers found (gas phase, electronic energies; reactants and products apart)

# C#CN(CC)CBr

| product | barrier (kJ/mol) | reaction energy (kJ/mol) |
|---|---|---|
| C=C.C=C=NCBr | 210 ± 2 | 54 ± 2 |
| C#CN=C.CCBr | 326 ± 3 | 82 ± 2 |
| C#CNCBr.C=C | 335 ± 2 | 100 ± 2 |
| C=C1CCN1CBr | 376 ± 9 | -77 ± 2 |

---

# C=NC(C)=C=S.CC#CC(C)=N

| product | barrier (kJ/mol) | reaction energy (kJ/mol) |
|---|---|---|
| C/N=C(/C)C(=S)CC#CC(C)=N | 181 ± 9 | -111 ± 4 |
| CC#CC(=N)CC(=S)/C(C)=N\C | 194 ± 9 | -119 ± 4 |

---

# CON1CC1=S.C[C@@]12C=C[C@@H]1C2

| product | barrier (kJ/mol) | reaction energy (kJ/mol) |
|---|---|---|
| CON1C=C1S[C@@H]1C[C@@H]2C[C@@]21C | 146 ± 9 | -83 ± 4 |